Easiest reactions found, calculated (electronic energies, gas phase; products apart)

**C=C/C=N/CCO**
* C=CC1NCCO1, reaction energy 0 ± 1 kcal/mol, barrier 55 ± 1 kcal/mol
* C=CCN=C.C=O, reaction energy 29 ± 1 kcal/mol, barrier 56 ± 1 kcal/mol  (loss of formaldehyde)
* C=C/C=N/C=C.O, reaction energy 10 ± 1 kcal/mol, barrier 68 ± 1 kcal/mol  (loss of water)
* C=C=CNCCO, reaction energy 21 ± 1 kcal/mol, barrier 74 ± 1 kcal/mol  ([1,3] hydrogen shift)
* C=C/C=N/C.C=O, reaction energy 21 ± 1 kcal/mol, barrier 83 ± 2 kcal/mol  (loss of formaldehyde)